[1,4] hydrogen shift, calculated (electronic energies, gas phase; closed-shell steps only)

barrier, reaction energy in kcal/mol
CC(=C=C=O)P(C)S | C/C(=C\C#[O+])P(C)[S-] | 9.4 ± 0.6 | -12.5 ± 0.6
CCC(C)(C)C(C)N/N=C\O | CCC(C)(C)C(C)[NH2+]/N=C\[O-] | 9.6 ± 0.8 | 3.5 ± 0.8
NC1=C=C(CO)N=C1 | NC1=CC(C[O-])=[N+]=C1 | 22.1 ± 2.1 | -9.8 ± 2.1
CO[C]C1=C(O)C1 | CO/C=C1\CC1=O | 27.7 ± 0.3 | -48.4 ± 0.3
C/C=C/C(O)=C=S | C/C=C/C([O-])=C=[SH+] | 42.0 ± 2.1 | 25.9 ± 0.5
CCC(=O)C(=N)N | C/C=C(\[O-])C(N)=[NH2+] | 42.8 ± 0.5 | 21.9 ± 0.5
C/C=C/C(O)=C=S | CC/C=C(\[O-])C#[S+] | 48.8 ± 0.5 | 21.4 ± 0.5
C=COC(C)/C=C/F | C/C=[O+]\[C-](C)/C=C/F | 59.1 ± 0.6 | 40.7 ± 2.1
CC(C)N1CC(SS)=C1CCl | CC(C)N1CC(=S=S)C1CCl | 59.5 ± 2.2 | 5.2 ± 0.8
CN=C=CBr | C=N[C]CBr | 64.4 ± 0.4 | 14.2 ± 0.4
OCC1=CN(O)C1 | [O-][N+]1=CC(CO)C1 | 67.3 ± 0.5 | -9.8 ± 0.5
C/C(O)=C1\CCN1 | CC(O)C1=[NH+][CH-]C1 | 77.4 ± 0.6 | 40.2 ± 0.5